Calculated relative energies of isomers, kJ/mol (gas phase, no zero-point energy; best shapes found)

isomer,energy
C=C1CNBS1,0
SC1=C[BH-]=[NH+]C1,54 ± 2
S=C1CBNC1,61 ± 2
SC1=CNBC1,64 ± 2
C=C1CBNS1,108 ± 2
S=C1C=[NH+][BH2-]C1,177 ± 2

isomer,energy
CCC1=COCCC1=O,0
C=CC(=O)C(C=O)CC,53 ± 2
O=C1CCOCC12CC2,61 ± 2
CCC1=COCC=C1O,64 ± 2
C=CO/C=C(\C=O)CC,119 ± 2
C=COCC(=C=O)CC,136 ± 2

isomer,energy
C=C=C1C[C@@H](C)[C@@](C)(F)C1,0
C=CC1=C[C@@H](C)[C@@]1(C)CF,57 ± 3
C=C(CF)C(C)CC#CC,92 ± 3
C=C=C1C[C@@H](C)[C@@]1(C)CF,106 ± 3

isomer,energy
COC(N)(F)C(=O)C(C)C,0
COC(N)(F)C(O)=C(C)C,33 ± 3
CC[C@@H](C)[C@@]([O-])(F)C(=[NH2+])O,54 ± 3

isomer,energy
CC(C)=CC(=C=S)C=S,0
CC1(C)C=C(C=S)C1=S,20 ± 3
C[C@@]12C[C@@H]1/C(=C\S)C2=S,47 ± 3
CC1(C)[C@@H]2C3=CSS[C@]321,164 ± 3

isomer,energy
COC(=O)CC(O)=[OH+],0
C/[O+]=C(\O)C=C(O)O,10 ± 1
COC(=O)CC(=O)[OH2+],88 ± 1